Computed activation energies (electronic energies, gas phase; relative to separate molecules; closed-shell steps only; from a machine-learned potential)

reaction, barrier (kJ/mol)
FCF.Oc1ccccc1>>F.FCOc1ccccc1,274 ± 3
FCF.Oc1ccccc1>>OC1(C(F)F)C=CCC=C1,310 ± 3
FCF.Oc1ccccc1>>OC1=CC(C(F)F)C=CC1,331 ± 3
FCF.Oc1ccccc1>>OC1=CCC=CC1C(F)F,335 ± 3
FCF.Oc1ccccc1>>O[C@@H]1C=C[C@@H](C(F)F)C=C1,345 ± 3
FCF.Oc1ccccc1>>OC1=CC=C[C@H](F)[C@@H]1CF,399 ± 3
C#CCC(=O)OC(C)=O.CP(C)C>>C=C(CC(=O)OC(C)=O)CP(C)C,324 ± 4
C[C@H]1OC[C@H]2C[C@]1([SiH3])C2=S>>CC1=C([SiH3])CC(C=S)CO1,225 ± 3
C[C@H]1OC[C@H]2C[C@]1([SiH3])C2=S>>C[C@H]1OC[C@@]2(C=S)C[C@@]12[SiH3],355 ± 9
CC1=CC=CC(C=O)S1>>CC(=S)/C=C\C=C/C=O,120 ± 3
CC1=CC=CC(C=O)S1>>CC1C=CC=C(C=O)S1,196 ± 3
CC1=CC=CC(C=O)S1>>CC1(C=O)C=CC=CS1,202 ± 3
CC1=CC=CC(C=O)S1>>CC(=S)C1C=CC=CO1,204 ± 3
CC1=CC=CC(C=O)S1>>C[C@H]1C=C[C@@H]2C(=O)[C@@H]2S1,267 ± 3
C#CCCF.O=[O+][O-]>>FCCC1=COOO1,33 ± 3
C#CCCF.O=[O+][O-]>>C#CC(CF)OOO,107 ± 9
CCC(=O)OC(C)=O.O=P(O)(O)O>>CCC(O)(OC(C)=O)OP(=O)(O)O,5 ± 4